Isomers, calculated energies in kcal/mol (electronic energies, gas phase; best shapes found; machine-learned potential)

CCN1OC(C#COC)=C1C < C=C=C=C=C(OC)ONCC < C#CC(=C=COC)ONCC < C=C=C(C#COC)ONCC
0, 9 ± 1, 13 ± 1, 18 ± 1

CN(N)C(/N=C\N)=N/O ≈ CN(N)C(/N=C/N)=N/O < CN(N)/C(=N/C=N)NO < CN(N)/C(N=O)=N/CN
0, 0, 7 ± 2, 32 ± 2